Calculated reactions, lowest barriers found (gas phase, no zero-point energy; products apart; machine-learned potential, ±2 kJ/mol)

product, barrier, reaction energy (kJ/mol)

CCCC(C)(O)C[SiH3]
C=C(C)CCC.O[SiH3]	147	-28
CCC/C(C)=C/[SiH3].O	270	56
CCCC(C)=O.C[SiH3]	343	28
CC(=O)C[SiH3].CCC	356	32
C.CCCC(=O)C[SiH3]	365	21